Substitution at carbon: 10 computed examples (electronic energies, gas phase; relative to the pair in contact; products in contact; closed-shell steps only; from a machine-learned potential, ±3 kJ/mol)

(reaction energy, barrier; kJ/mol)
COCOC.O=N[O-] | COC[O-].C[N+](=O)[O-] | +75 | 297
COCOCC(F)(F)F.[Cl-] | COC[O-].FC(F)(F)CCl | +196 | 232
CC#CCOCOC.[CH2-]C#N | CC#CCOC[O-].CCC#N | -114 | 109
COCOCCCl.C[O-] | COCCOCOC.[Cl-] | -169 | 25
COCOCSC.[Cl-] | COC[O-].CSCCl | +146 | 209
C=C(C)COCOC.[Br-] | C=C(C)COC[O-].CBr | +174 | 196
COCCOCOC.[Br-] | COCBr.COCC[O-] | +196 | 216
CC(=O)[O-].COCOCC(=O)O | COCOCOC(C)=O.O=[C-]O | +142 | 227
COCOCSC.[Cl-] | COCOCCl.C[S-] | +123 | 164
COCOCCc1ccccc1.[Cl-] | COCCl.[O-]CCc1ccccc1 | +168 | 200